Reactions found by calculation (electronic energies, gas phase; reactants and products apart; ±2 kJ/mol)

CCC/[CH:3]=[N:4]/C.N=CSC1=[CH:1][NH:2]1 → CCC[C@H:3]([C@@H:1]1C(SC=N)=[N:2]1)[NH:4]C (addition): broken N2-H5; formed C1-C3, H5-N4; ΔE -223 kJ/mol   barrier 26 kJ/mol

CCC/[CH:3]=[N:4]/C.N=CS[C:1]1=C[NH:2]1 → CCC[C@H:3]([C@@:1]1(SC=N)C=[N:2]1)[NH:4]C (addition): broken N2-H5; formed C1-C3, H5-N4; ΔE -211 kJ/mol   barrier 54 kJ/mol

---

CC[P:1]([NH2:2])[C:3](C)(C)[Cl:4] → CC[P:1]([C:3](C)(C)[NH2:2])[Cl:4] (rearrangement): broken P1-N2, C3-Cl4; formed P1-Cl4, N2-C3; ΔE -16 kJ/mol   barrier 190 kJ/mol

CCP(N)[C:1](C)([CH3:2])[Cl:3] → CCP(N)[C:1](C)=[CH2:2].[ClH:3] (loss of hydrogen chloride): broken C1-Cl3, C2-H4; formed Cl3-H4; ΔE +91 kJ/mol   barrier 232 kJ/mol

CC[P:1]([NH2:2])[C:3](C)(C)Cl → CC[P:1]=[NH:2].C[CH:3](C)Cl (fragmentation): broken P1-C3, N2-H4; formed C3-H4; ΔE +124 kJ/mol   barrier 378 kJ/mol

C[CH2:1][P:2](N)[C:3](C)(C)Cl → C/[CH:1]=[P:2]/N.C[CH:3](C)Cl (fragmentation): broken C1-H4, P2-C3; formed C3-H4; ΔE +110 kJ/mol   barrier 379 kJ/mol

CC(C)(Cl)[P:2]([CH2:1]C)[NH2:3] → CC(C)(Cl)[P:2]=[NH:3].C[CH3:1] (loss of ethane): broken C1-P2, N3-H4; formed C1-H4; ΔE +126 kJ/mol   barrier 401 kJ/mol